Computed reactions, easiest found (gas phase, no zero-point energy; products apart; ±3 kJ/mol)

**CCC(N)SCC1=NCCC1**
  CCC=N.SCC1=NCCC1   Ea = 189 kJ/mol   ΔE 74 kJ/mol
  CCC(N)S/C=C1/CCCN1   Ea = 294 kJ/mol   ΔE 3 kJ/mol  ([1,3] hydrogen shift)
  C=C.SCC1=NCCC1.[CH]N   Ea = 433 kJ/mol   ΔE 356 kJ/mol
  CCC/N=C1/CS1.CCC=N   Ea = 439 kJ/mol   ΔE 170 kJ/mol